Isomers, calculated energies in kcal/mol (gas phase, no zero-point energy; best shapes found; machine-learned potential, ±0.6 kcal/mol)

NCNC(N)=S < N=C(S)NCN < NC/N=C(\N)S < N=C([S-])[NH2+]CN < NC/N=C(/[NH3+])[S-] < NC1(S)NCN1
0, 13, 15, 27, 30, 34

O=C1CCN1CBr < BrC1N=CCCO1 < O=CCC/N=C\Br ≈ BrC1NCC=CO1 < O/C=C/C/N=C\Br < C=COC(Br)N=C
0, 8, 12, 12, 20, 34

FC(F)NC(=S)N[SiH3] < FC(F)/N=C(/S)N[SiH3] < FC(F)N/C(S)=N\[SiH3] < FC(F)/N=C(\[S-])[NH2+][SiH3]
0, 14, 17, 30

CC(C)NC(=S)N[Si](C)(C)C < CC(C)SC(=N)N[Si](C)(C)C < CC(C)N/C(S)=N\[Si](C)(C)C < CC(C)[NH2+]/C([S-])=N/[Si](C)(C)C < CC(C)/N=C(\[S-])[NH2+][Si](C)(C)C
0, 9, 19, 26, 28

CCC/C=N/C(=S)Nc1ccco1 < S=C(Nc1ccco1)NC1CCC1 < S/C(=N/c1ccco1)NC1CCC1 < [S-]/C(=N\c1ccco1)[NH2+]C1CCC1 < [S-]/C(=N\C1CCC1)[NH2+]c1ccco1
0, 5, 16, 25, 40

CO/N=C\NC(C)=O < CC(=O)/[NH+]=C/N(C)[O-] < CC(=O)/N=C/N(C)O
0, 1, 5